[1,3] shift of a group, calculated (gas phase, no zero-point energy; closed-shell steps only; from a machine-learned potential)

barrier in kcal/mol
C=C(Cl)/N=C(/C)F | C=C=NC(C)(F)Cl | 55.0 ± 0.5
COC(C)(N)C1=CN1O | CO[C@@](C)(N)C1=N[C@H]1O | 24.1 ± 0.6
N#CC([SiH3])CCl | [SiH3]N=C=CCCl | 53.9 ± 0.5
C#CC(C)(C=C=O)NC | C#C/C(C)=C/C(=O)NC | 31.9 ± 0.6
CC(C#N)[Si](C)(C)C | CC=C=N[Si](C)(C)C | 54.2 ± 0.6
C=C1C[C@@H](OC)[C@]12CO2 | COC1CC2=C1COC2 | 63.1 ± 2.0